Calculated barriers (electronic energies, gas phase; relative to the pair in contact; from a machine-learned potential)

reaction, barrier (kJ/mol)
CC#[O+].[SiH3][SiH2]Cl >> C/C(Cl)=[O+]/[SiH2][SiH3]  82 ± 2
CS[SiH2]Cl.[C-]#N >> CC#N.[S-][SiH2]Cl  52 ± 2
Cl[SiH2]c1ccco1.[NH4+] >> Cl[SiH2]C1C=CC=[O+]1.N  83 ± 2
Cl[SiH2]c1ccco1.[NH4+] >> Cl[SiH2]C1=[O+]CC=C1.N  106 ± 2
C[C+](C)C.Cl[SiH2]C1CCC1 >> CCC([CH+]C(C)(C)C)[SiH2]Cl  78 ± 3
C=[NH2+].Cl[SiH2]C1CO1 >> C[NH2+][Si@@H](Cl)[C@H]1CO1  89 ± 2
CC#[O+].COC(=O)[SiH2]Cl >> COC(C)=O.[O+]#C[SiH2]Cl  20 ± 3
C=[OH+].S[SiH2]Cl >> OC[SH+][SiH2]Cl  39 ± 1
C=CC[SiH2]Cl.[NH4+] >> C[CH+]C[SiH2]Cl.N  84 ± 2
C=CC[SiH2]Cl.[NH4+] >> C=CC[SiH]([NH3+])Cl.[H][H]  178 ± 2